Computed reactant, transition state and product (electronic energies, gas phase; ±0.6 kcal/mol)

CSC(F)=C1CCCC1 → C.FC(=S)C1=CCCC1 (loss of methane)

20
reactant, positions in Å
C 2.11 -1.41 2.63
S 0.35 -1.14 2.36
C 0.31 -1.18 0.62
F 0.84 -2.30 0.07
C -0.27 -0.28 -0.17
C -0.86 1.03 0.27
C -0.91 1.84 -1.02
C -1.24 0.79 -2.08
C -0.39 -0.41 -1.68
H 2.41 -2.37 2.21
H 2.25 -1.44 3.71
H 2.70 -0.61 2.20
H -1.88 0.87 0.65
H -0.29 1.50 1.07
H -1.63 2.66 -0.99
H 0.07 2.27 -1.23
H -2.30 0.53 -2.01
H -1.05 1.12 -3.10
H -0.81 -1.37 -1.97
H 0.61 -0.35 -2.13

20
transition state, 65.2 kcal/mol above the reactant
C 1.75 1.24 2.14
S 0.16 -2.20 2.29
C 0.04 -2.15 0.65
F 0.29 -3.27 -0.07
C -0.24 -1.03 -0.12
C -0.52 0.29 0.44
C -0.72 1.21 -0.77
C -1.05 0.26 -1.93
C -0.21 -0.98 -1.62
H 2.25 0.30 2.32
H 1.13 1.66 2.91
H 2.13 1.89 1.36
H -1.34 0.28 1.16
H 0.37 0.61 1.08
H -1.50 1.96 -0.60
H 0.21 1.75 -0.98
H -2.11 -0.00 -1.90
H -0.83 0.69 -2.91
H -0.58 -1.90 -2.07
H 0.82 -0.85 -1.96

20
product, +6.7 kcal/mol relative to the reactant
C 2.38 0.99 2.09
S -0.21 -2.12 2.33
C -0.16 -2.02 0.72
F 0.31 -3.05 -0.00
C -0.57 -0.92 -0.14
C -0.99 0.28 0.28
C -1.26 1.21 -0.86
C -1.29 0.26 -2.08
C -0.48 -0.97 -1.65
H 3.10 0.26 2.46
H 1.91 1.49 2.93
H 2.90 1.73 1.48
H -1.09 0.54 1.33
H 1.63 0.49 1.49
H -2.18 1.78 -0.74
H -0.44 1.93 -0.93
H -2.32 -0.04 -2.26
H -0.91 0.73 -2.98
H -0.87 -1.90 -2.07
H 0.57 -0.90 -1.96

Bond lengths, start to saddle to product (Å; atoms in order): C1–S2 1.81, 3.80, 4.06; C6–H14 1.09, 1.14, 2.90; C1–H14 4.08, 1.85, 1.09


C=NC(CN=O)ON → C=NOC/N=C\ON ([3,3] sigmatropic shift)

15
reactant, positions in Å
C -0.03 -1.09 1.67
N -0.43 -1.07 0.47
C 0.06 -0.02 -0.40
C -1.10 0.92 -0.70
N -2.12 0.20 -1.49
O -3.24 0.32 -1.06
O 1.10 0.78 0.11
N 2.37 0.14 0.07
H -0.42 -1.86 2.33
H 0.68 -0.37 2.08
H 0.39 -0.50 -1.33
H -0.74 1.73 -1.34
H -1.54 1.32 0.22
H 2.58 0.02 -0.92
H 2.24 -0.80 0.45

15
transition state, 38.5 kcal/mol above the reactant
C -1.04 -0.82 1.06
N -0.21 -1.24 0.07
C 0.40 -0.22 -0.55
C -0.92 1.01 -0.89
N -2.10 0.32 -0.92
O -2.35 -0.30 0.18
O 1.21 0.70 0.19
N 2.46 0.09 0.50
H -1.52 -1.60 1.62
H -0.78 0.06 1.66
H 0.88 -0.46 -1.50
H -0.73 1.55 -1.81
H -0.68 1.54 0.03
H 2.92 -0.08 -0.40
H 2.25 -0.82 0.89

15
product, -7.6 kcal/mol relative to the reactant
C -1.09 -0.01 0.46
N -0.14 -0.64 -0.43
C 1.02 -0.83 0.02
C -1.88 1.42 -1.66
N -2.78 0.72 -1.09
O -2.40 -0.11 -0.04
O 1.41 -0.45 1.27
N 2.74 -0.82 1.62
H -1.14 -0.53 1.42
H -0.83 1.03 0.64
H 1.80 -1.31 -0.58
H -2.25 2.05 -2.46
H -0.82 1.42 -1.43
H 3.35 -0.40 0.92
H 2.80 -1.83 1.50

Changing bonds at start, saddle and product (Å; atoms numbered as listed): C3–C4 1.52, 1.83, 4.04; C1–O6 4.44, 1.66, 1.41


CC(C)(N)S → CC(C)([NH3+])[S-] ([1,3] hydrogen shift)

14
reactant, positions in Å
C -0.95 1.08 -0.16
C -0.09 -0.17 -0.02
C 0.96 0.02 1.07
N 0.60 -0.55 -1.25
S -1.25 -1.52 0.42
H -1.47 1.31 0.77
H -1.68 0.96 -0.95
H -0.31 1.93 -0.41
H 0.48 0.28 2.02
H 1.53 -0.89 1.20
H 1.64 0.82 0.79
H -0.07 -0.70 -1.99
H 1.22 0.20 -1.53
H -0.33 -2.49 0.38

14
transition state, 31.2 kcal/mol above the reactant
C 1.36 0.10 0.44
C 0.05 -0.08 -0.31
C -0.78 -1.20 0.27
N -0.70 1.24 -0.29
S 0.28 -0.16 -2.12
H 1.18 0.25 1.51
H 1.98 -0.78 0.31
H 1.91 0.95 0.04
H -0.97 -1.05 1.34
H -0.26 -2.15 0.15
H -1.73 -1.29 -0.26
H -0.39 1.89 0.43
H -1.70 1.09 -0.22
H -0.37 1.28 -1.50

14
product, +21.4 kcal/mol relative to the reactant
C 1.40 0.14 0.28
C 0.07 -0.15 -0.40
C -0.73 -1.19 0.37
N -0.75 1.17 -0.29
S 0.16 -0.42 -2.15
H 1.28 0.39 1.33
H 2.01 -0.76 0.21
H 1.93 0.93 -0.24
H -0.86 -0.91 1.42
H -0.20 -2.13 0.32
H -1.71 -1.33 -0.09
H -0.91 1.51 0.67
H -1.62 1.00 -0.78
H -0.24 1.85 -0.84

Bond lengths, start to saddle to product (Å; atoms in order): S5–H14 1.34, 1.69, 2.66; N4–H14 2.70, 1.26, 1.02